Calculated start, saddle point and product (electronic energies, gas phase; from a machine-learned potential, ±1 kJ/mol)

COC(C)OC → C=COC.CO (loss of methanol)

16
reactant, positions in Å
C -0.3 -0.2 -0.3
O 0.6 -0.2 0.8
C 0.1 0.3 2.0
O 0.4 -0.2 -1.5
C 1.1 1.0 -1.7
C -1.1 -1.5 -0.3
H -0.9 0.7 -0.2
H -0.6 -0.5 2.4
H -0.5 1.2 1.9
H 0.9 0.4 2.7
H 1.5 1.0 -2.7
H 2.0 1.1 -1.0
H 0.5 1.9 -1.5
H -0.4 -2.3 -0.4
H -1.8 -1.5 -1.1
H -1.7 -1.6 0.7

16
transition state, 275 kJ/mol above the reactant
C -0.7 -0.2 -0.6
O 0.8 -0.5 0.7
C 0.6 0.0 2.0
O -0.1 0.1 -1.7
C 0.6 1.3 -1.7
C -1.1 -1.6 -0.4
H -1.1 0.6 0.0
H -0.5 -0.1 2.3
H 0.8 1.1 2.0
H 1.2 -0.5 2.7
H 0.9 1.5 -2.7
H 1.4 1.2 -0.9
H -0.1 2.1 -1.4
H -0.0 -1.5 0.4
H -1.0 -2.3 -1.2
H -2.0 -1.7 0.2

16
product, 78 kJ/mol relative to the reactant
C -1.2 -0.2 -0.8
O 1.5 -0.2 0.8
C 1.2 -0.2 2.2
O -0.4 -0.0 -1.8
C 0.1 1.3 -1.9
C -1.5 -1.5 -0.4
H -1.6 0.6 -0.3
H 0.2 0.2 2.3
H 1.9 0.5 2.7
H 1.3 -1.1 2.6
H 0.6 1.4 -2.8
H 0.8 1.5 -1.0
H -0.7 2.0 -1.9
H 0.9 -0.7 0.4
H -1.1 -2.3 -0.9
H -2.2 -1.6 0.5

Bond lengths, start to saddle to product (Å; atoms in order): C1–O2 1.41, 2.06, 3.14; C6–H14 1.09, 1.32, 2.61; O2–H14 2.67, 1.34, 0.96